Computed reactant, transition state and product (gas phase, no zero-point energy; machine-learned potential, ±0.6 kcal/mol)

C=CCC(=O)Cl.C=[O+]C → C=CC/C(Cl)=[O+]/C.C=O (substitution at carbon)

19
reactant, positions in Å
C -2.3 -0.9 -0.6
C -0.9 -0.5 -0.6
O -0.0 -0.7 0.2
Cl -0.4 0.4 -2.1
C -3.2 0.3 -0.6
C -3.9 0.7 0.5
H -2.4 -1.5 0.3
H -2.5 -1.5 -1.5
H -3.3 0.9 -1.5
H -3.8 0.1 1.4
H -4.5 1.5 0.5
C 4.8 0.1 0.8
O 3.9 0.8 0.3
C 2.5 0.3 0.2
H 5.8 0.5 0.8
H 4.6 -0.9 1.2
H 2.4 -0.7 0.7
H 2.2 0.3 -0.8
H 1.9 1.1 0.7

19
transition state, 13.1 kcal/mol above the reactant
C -2.1 -0.8 -0.6
C -0.7 -0.4 -0.7
O 0.1 -0.6 0.2
Cl -0.3 0.5 -2.1
C -3.1 0.4 -0.6
C -3.7 0.7 0.5
H -2.2 -1.4 0.3
H -2.3 -1.4 -1.5
H -3.1 1.0 -1.5
H -3.6 0.2 1.4
H -4.4 1.6 0.5
C 4.7 0.0 0.8
O 3.8 0.7 0.3
C 1.9 0.1 0.2
H 5.7 0.4 0.8
H 4.5 -1.0 1.2
H 2.2 -0.8 0.8
H 2.0 0.1 -0.9
H 1.6 0.9 0.7

19
product, -2.0 kcal/mol relative to the reactant
C -2.3 -0.7 -0.8
C -0.8 -0.4 -0.8
O -0.1 -0.8 0.2
Cl -0.2 0.6 -2.0
C -3.0 0.6 -0.6
C -3.6 0.9 0.6
H -2.5 -1.4 -0.0
H -2.5 -1.1 -1.8
H -3.1 1.3 -1.4
H -3.5 0.2 1.5
H -4.1 1.9 0.8
C 5.1 0.2 0.7
O 3.9 0.1 0.5
C 1.3 -0.5 0.3
H 5.7 1.1 0.4
H 5.7 -0.6 1.2
H 1.6 -1.0 1.2
H 1.8 -0.9 -0.5
H 1.4 0.6 0.4

Changing bonds at start, saddle and product (Å; atoms numbered as listed): O13–C14 1.50, 1.96, 2.71; O3–C14 2.69, 1.93, 1.48


CC1=CCC(C=O)=C=C1 → C=C/C(C)=C\C#CC=O (ring opening)

17
reactant, positions in Å
C -2.1 1.4 -0.7
C -0.9 0.6 -0.5
C 0.3 1.1 -0.2
C 1.5 0.2 0.0
C 1.1 -1.2 0.5
C 1.7 -1.8 1.7
O 2.6 -1.3 2.3
C -0.0 -1.6 -0.1
C -1.0 -0.9 -0.7
H -2.9 1.2 0.1
H -2.6 1.2 -1.7
H -1.9 2.5 -0.6
H 0.5 2.1 -0.2
H 2.1 0.6 0.8
H 2.2 0.2 -0.9
H 1.2 -2.7 2.0
H -1.5 -1.3 -1.6

17
transition state, 27.2 kcal/mol above the reactant
C -2.1 1.5 -0.8
C -1.0 0.6 -0.4
C 0.3 1.1 -0.2
C 1.4 0.5 0.5
C 1.1 -1.5 0.3
C 2.0 -2.1 1.2
O 2.9 -1.6 1.8
C -0.1 -1.6 -0.1
C -1.1 -0.8 -0.5
H -2.7 1.9 0.1
H -2.8 1.0 -1.5
H -1.7 2.4 -1.3
H 0.5 2.0 -0.7
H 1.2 0.2 1.5
H 2.4 0.9 0.3
H 1.9 -3.2 1.2
H -2.0 -1.1 -1.0

17
product, -2.7 kcal/mol relative to the reactant
C -2.0 1.5 -1.0
C -0.9 0.8 -0.5
C 0.3 1.6 -0.1
C 1.1 1.3 0.9
C 1.0 -2.2 0.4
C 2.0 -3.1 0.9
O 3.1 -2.7 1.3
C 0.1 -1.4 0.1
C -0.9 -0.6 -0.4
H -2.4 2.2 -0.3
H -2.8 0.8 -1.3
H -1.7 2.1 -1.9
H 0.4 2.5 -0.6
H 1.0 0.5 1.6
H 1.9 2.0 1.1
H 1.8 -4.1 0.9
H -1.8 -1.1 -0.7

Bond lengths, start to saddle to product (Å; atoms in order): C4–C5 1.51, 2.01, 3.55


C/C=C(\O)C(C=O)[SiH2]C → C/C=C(/C=C\O)O[SiH2]C

21
reactant, positions in Å
C 1.9 -2.3 -0.1
C 0.9 -1.3 -0.6
C -0.2 -0.9 0.0
O -0.5 -1.3 1.2
C -1.1 0.2 -0.5
C -2.5 -0.1 -0.4
O -3.0 -0.8 0.4
Si -0.7 1.9 0.4
C 1.1 2.2 0.3
H 2.0 -3.1 -0.8
H 2.8 -1.9 0.1
H 1.5 -2.8 0.8
H 1.2 -0.8 -1.6
H -1.4 -1.3 1.3
H -0.8 0.4 -1.6
H -3.2 0.5 -1.1
H -1.5 2.9 -0.3
H -1.2 1.7 1.8
H 1.7 1.4 0.9
H 1.3 3.2 0.8
H 1.5 2.3 -0.7

21
transition state, 32.4 kcal/mol above the reactant
C 1.8 -2.1 -0.2
C 0.9 -1.3 -1.0
C -0.1 -0.6 -0.4
O -0.4 -0.6 0.9
C -1.1 0.3 -1.0
C -2.4 0.0 -0.6
O -2.7 -0.7 0.4
Si -0.7 1.5 0.7
C 1.2 1.8 1.0
H 1.8 -3.2 -0.6
H 2.9 -1.8 -0.4
H 1.6 -2.1 0.8
H 1.0 -1.2 -2.1
H -1.7 -0.9 0.8
H -1.0 0.8 -1.9
H -3.3 0.5 -1.1
H -1.1 2.8 0.1
H -1.6 1.4 1.9
H 1.6 1.0 1.6
H 1.3 2.8 1.5
H 1.7 1.8 0.0

21
product, -16.0 kcal/mol relative to the reactant
C 2.0 -1.4 -0.3
C 0.8 -1.0 -1.1
C -0.3 -0.6 -0.7
O -0.6 -0.4 0.7
C -1.5 -0.2 -1.6
C -2.7 -0.1 -1.2
O -3.2 -0.2 0.0
Si -0.3 1.1 1.4
C 1.5 1.5 1.5
H 2.3 -2.4 -0.5
H 2.9 -0.8 -0.4
H 1.7 -1.4 0.8
H 0.9 -1.1 -2.2
H -2.5 -0.5 0.6
H -1.2 -0.1 -2.6
H -3.5 0.2 -1.9
H -1.0 2.1 0.6
H -1.0 1.0 2.7
H 2.0 0.8 2.2
H 1.6 2.5 2.0
H 2.0 1.5 0.6

Bond lengths, start to saddle to product (Å; atoms in order): O4–H14 0.97, 1.34, 1.94; C5–Si8 1.92, 2.13, 3.42; O4–Si8 3.31, 2.08, 1.67; O7–H14 1.89, 1.12, 0.97